Calculated reaction energies (gas phase, no zero-point energy; products apart; closed-shell steps only; from a machine-learned potential)

# C/C(C#CCCl)=C/F

| product | reaction energy (kcal/mol) | kind |
|---|---|---|
| C=C=C(Cl)/C(C)=C\F | 2.2 ± 0.6 | [1,3] shift of a group |
| C=C=C=C(C)C(F)Cl | 5.7 ± 0.6 | [1,5] shift of a group |
| CC(=C=C=CCl)CF | 9.0 ± 0.6 | [1,5] hydrogen shift |
| F[C@@H]1C[C@H]1C#CCCl | 11.3 ± 0.6 |  |

# CSC1CC1

| product | reaction energy (kcal/mol) | kind |
|---|---|---|
| [CH2-]/[S+]=C\CC | 24.9 ± 0.3 |  |
| C=CCSC | -6.2 ± 0.3 |  |
| C/C=C/SC | -8.9 ± 0.3 |  |
| C=C(C)SC | -10.5 ± 0.3 |  |
| C=[S+][CH-]CC | 24.9 ± 0.4 |  |
| CCCC=S | -9.0 ± 0.3 |  |

# N[C@@H]1C[C@H]1Cc1ccccc1

| product | reaction energy (kcal/mol) | kind |
|---|---|---|
| C/C(N)=C\Cc1ccccc1 | -11.7 ± 0.8 |  |
| NC/C=C/Cc1ccccc1 | -4.8 ± 0.8 |  |
| CC(N)/C=C/c1ccccc1 | -9.7 ± 0.8 |  |
| C=C1C=CC=CC1.NC1=CC1 | 76.0 ± 0.8 |  |

# C=C(C)CC(N)C=O

| product | reaction energy (kcal/mol) | kind |
|---|---|---|
| C=C1C[C@@H](N)[C@H](O)C1 | -8.2 ± 0.6 |  |
| C=C(C)C.N=CC=O | 18.9 ± 0.6 |  |
| C=C(C)C[C@@H]1N[C@@H]1O | 16.9 ± 0.6 |  |
| CC1(C)CC(C=O)N1 | 3.0 ± 0.6 |  |
| C=C(C)CC=N.[C-]#[O+].[H][H] | 30.3 ± 0.6 |  |
| C=C(C)C/C(N)=C\O | 4.9 ± 0.6 | [1,3] hydrogen shift |
| C[C@@H]1CN[C@H](C=O)C1 | -10.6 ± 0.6 |  |